Lowest calculated barriers found (gas phase, no zero-point energy; reactants and products apart; closed-shell steps only)

Start: C=COC.CC(=O)OC(=O)CC=O

| product | reaction energy (kcal/mol) | barrier (kcal/mol) | kind |
|---|---|---|---|
| C=C(OC(=O)CC=O)OC(C)OC | +0.4 ± 0.5 | 39.2 ± 0.5 | addition |
| C=C(OCCOC)OC(=O)CC=O | +10.9 ± 0.5 | 51.2 ± 0.5 | addition |
| COC(C)(CC=O)OC(=O)CC=O | -13.4 ± 0.5 | 66.2 ± 0.5 |  |

Start: CS.FCCF

| product | reaction energy (kcal/mol) | barrier (kcal/mol) | kind |
|---|---|---|---|
| CSCCF.F | -11.7 ± 0.4 | 67.3 ± 0.4 |  |

Start: CC(=O)OC(=O)Cc1cccs1.c1ccoc1

| product | reaction energy (kcal/mol) | barrier (kcal/mol) | kind |
|---|---|---|---|
| CC(=O)O[C@]1(Cc2cccs2)O[C@@H]2C=C[C@H]1O2 | +7.5 ± 1.2 | 32.9 ± 1.2 | [4+2] cycloaddition |

Start: CC(F)(S)/C(=C/S)CN

| product | reaction energy (kcal/mol) | barrier (kcal/mol) | kind |
|---|---|---|---|
| C=C(C=S)C(C)(F)S.N | +13.6 ± 0.6 | 24.3 ± 0.6 | loss of ammonia |
| CC(=S)/C(=C/S)CN.F | +6.3 ± 0.6 | 42.1 ± 0.6 | loss of hydrogen fluoride |
| CC(F)(S)/C(C=S)=C/N.[H][H] | +19.5 ± 0.6 | 47.7 ± 0.6 | loss of hydrogen |
| C[C@]1(F)S[C@@]1(CN)CS | -2.9 ± 0.6 | 54.0 ± 0.6 |  |
| C=C(F)/C(=C/S)CN.S | +19.1 ± 0.6 | 58.2 ± 2.1 | loss of hydrogen sulfide |